Lowest calculated barriers found (gas phase, electronic energies; reactants and products apart; closed-shell steps only; ±0.03 eV)

Start: C[C@@]1(F)C[C@H](F)C1

| product | reaction energy (eV) | barrier (eV) |
|---|---|---|
| CC1=CC(F)C1.F | 0.86 | 2.71 |
| C=C1CC(F)C1.F | 0.87 | 2.78 |
| CC1(F)C=CC1.F | 0.88 | 2.85 |
| C[C@]1(F)C[C@H]1CF | 0.43 | 3.89 |
| C[C@]1(CF)C[C@H]1F | 0.53 | 3.91 |

Start: C=C(C)N1NO1.C[C@H](Cl)[C@@H](O)Br

| product | reaction energy (eV) | barrier (eV) |
|---|---|---|
| C[C@H](Cl)[C@H](Br)OC(C)(C)N1NO1 | -0.83 | 1.94 |
| C[C@H](C[C@@](C)(Cl)[C@@H](O)Br)N1NO1 | -1.02 | 3.75 |
| CC(C)(N1NO1)[C@@](C)(Cl)[C@@H](O)Br | -0.77 | 3.80 |

Start: C=C1C=C(C/C=C(/O)[SiH3])N1C

| product | reaction energy (eV) | barrier (eV) |
|---|---|---|
| C=C=C/C(C/C=C(/O)[SiH3])=N/C | -0.16 | 1.39 |
| C=C1C=C(CCC(=O)[SiH3])N1C | -0.26 | 2.62 |
| CN1C2=C[C@]13C[C@H]3[C@@](O)([SiH3])C2 | 3.22 | 3.27 |

Start: CC#C[C@H]1[C@H](F)[C@H]1Br

| product | reaction energy (eV) | barrier (eV) |
|---|---|---|
| CC#CC/C(F)=C/Br | -0.47 | 2.78 |
| CC#C/C=C(/Br)CF | -0.52 | 2.91 |

Start: C/N=C\CO.CC(Br)C1=CC1

| product | reaction energy (eV) | barrier (eV) |
|---|---|---|
| C=N[C@H](CO)C1([C@H](C)Br)CC1 | -2.25 | 0.89 |

Start: C#CC(=C=CC)C(C)(F)C=O

| product | reaction energy (eV) | barrier (eV) |
|---|---|---|
| C=CC1=C(C(C)(F)C=O)C1=C | 0.20 | 2.19 |
| C/C=C1\C2=C=CO[C@H]1[C@]2(C)F | 1.68 | 2.58 |
| C#C/C(=C\C=C)C(C)(F)C=O | -0.71 | 2.98 |
| C=C=C=C=CC.CC(F)=C=O | 1.78 | 3.51 |